Computed reactions, easiest found (gas phase, no zero-point energy; relative to separate molecules; products apart, ions in contact; closed-shell steps only; from a machine-learned potential)

COCC[SH+]C(C)=O

| product | barrier (kcal/mol) | reaction energy (kcal/mol) |
|---|---|---|
| CC(=O)[O+](C)CCS | 7.4 ± 0.6 | 5.3 ± 0.6 |
| CC(=O)S.C[O+]1CC1 | 33.3 ± 0.6 | 24.1 ± 0.6 |
| COCC/[S+]=C(\C)O | 38.5 ± 0.6 | -7.9 ± 0.6 |

C[C@H]1CSO[C@H](C)C1=O

| product | barrier (kcal/mol) | reaction energy (kcal/mol) |
|---|---|---|
| C[C@@H](O)C(=O)[C@@H](C)C=S | 64.0 ± 0.7 | -0.5 ± 0.6 |

C#C/C(CN)=C(\NC)[SiH2]N

| product | barrier (kcal/mol) | reaction energy (kcal/mol) |
|---|---|---|
| C=C=C(CN)/C(=N/C)[SiH2]N | 44.5 ± 0.7 | 1.1 ± 0.7 |
| C#CC(=C=NC)CN.[NH3+][SiH2-] | 76.7 ± 0.7 | 76.6 ± 0.7 |
| C#C/C=C(/NC)[SiH2]N.C=N | 78.4 ± 2.1 | 21.4 ± 0.7 |

CC1(OCN)CCC1

| product | barrier (kcal/mol) | reaction energy (kcal/mol) |
|---|---|---|
| C=N.CC1(O)CCC1 | 57.4 ± 0.6 | 17.4 ± 0.6 |
| C=C1CCC1.NCO | 70.2 ± 0.6 | 21.7 ± 0.6 |
| C=C.C=C(C)OCN | 75.1 ± 2.1 | 18.5 ± 0.6 |
| C=CC(C)(C)OCN | 84.4 ± 2.1 | -2.3 ± 0.6 |

CC(=O)CN=S.FC1C=C1S

| product | barrier (kcal/mol) | reaction energy (kcal/mol) |
|---|---|---|
| CC(=O)CNS[C@H]1C(=S)[C@@H]1F | 7.8 ± 2.1 | -41.2 ± 2.1 |
| C[C@](O)(CN=S)[C@@H]1C(=S)[C@H]1F | 22.4 ± 2.1 | -18.9 ± 2.1 |

O=C=C=C1CNS[SiH2]1

| product | barrier (kcal/mol) | reaction energy (kcal/mol) |
|---|---|---|
| O=C=C1[SiH2]C1/C=[NH+]\[S-] | 43.8 ± 0.6 | 21.9 ± 0.6 |
| [O-]C#CC1CN[S+]=[SiH]1 | 53.4 ± 0.6 | 42.7 ± 2.1 |
| N=CC(=C=C=O)[SiH2]S | 60.7 ± 2.1 | -8.2 ± 0.6 |
| [O-]C#CC1CN=[S+][SiH2]1 | 63.6 ± 0.6 | 38.2 ± 2.1 |
| O=C=C=C1CN[SiH]1S | 64.9 ± 2.1 | -21.6 ± 0.6 |
| O=C=C1[SiH2]/C1=C\NS | 65.8 ± 0.6 | 27.4 ± 0.6 |
| O=C=CC12CN1S[SiH2]2 | 65.8 ± 0.6 | 9.0 ± 0.6 |

CC1=C(CN)CNO1

| product | barrier (kcal/mol) | reaction energy (kcal/mol) |
|---|---|---|
| C=C1CNOC1=C.N | 54.6 ± 0.6 | 16.3 ± 0.6 |
| CC1ONC=C1CN | 88.9 ± 2.1 | 4.2 ± 0.6 |

C[C@H](O)[C@H](CN)N(C)C

| product | barrier (kcal/mol) | reaction energy (kcal/mol) |
|---|---|---|
| C=[N+]([CH2-])[C@@H](CN)[C@H](C)O.[H][H] | 77.6 ± 0.6 | 60.2 ± 0.6 |
| CC=O.CN(C)CCN | 91.8 ± 0.7 | 13.9 ± 0.6 |
| C[C@@H](CN)[C@@H](O)N(C)C | 93.6 ± 0.6 | -2.3 ± 0.6 |
| C=N.CC(O)CN(C)C | 107.2 ± 0.7 | 19.7 ± 0.6 |
| C[C@H](O)[C@@H](N)CN(C)C | 119.3 ± 2.1 | -3.9 ± 0.6 |